Calculated relative energies of isomers, eV (gas phase, no zero-point energy; best shapes found; from a machine-learned potential, ±0.03 eV)

| isomer | energy |
|---|---|
| CC(C)=C1CCO[SiH]1N | 0.00 |
| CC(C)=C1CC(O)N[SiH2]1 | 1.56 |
| CC1(C)OCC=C1[SiH2]N | 1.59 |
| CC(C)=C(CC=O)[SiH2]N | 1.73 |
| C=C(C)[C@]1([SiH2]N)C[C@@H]1O | 2.51 |